[4+2] cycloaddition, calculated reaction energy (gas phase, electronic energies; relative to separate molecules; closed-shell steps only; ±0.03 eV)

(reaction energy; eV)
C=COC.CC1=CC(=O)NC1=O → CO[C@@H]1COC2=C(C)[C@H]1C(=O)N2: 2.51
C=C/C=C1/CN1.NC(=S)N=O → N[C@@]1(N=O)CC=C[C@]2(CN2)S1: -1.58
C=C/C=C/OC.N=C=NCF → COC1C=CCN(CF)C1=N: -1.36
COCN=C=N.c1ccoc1 → COCN1C(=N)[C@@H]2C=C[C@H]1O2: -0.09
O=C1C=C(F)C(=O)N1.c1ccncc1 → O=C1NC(=O)[C@@]2(F)[C@@H]3C=C[C@@H](C=N3)[C@@H]12: -0.46
C=CC=C.N#CCCN=C=N → N#CCCN1CC=CCC1=N: -1.69